[4+2] cycloaddition: 15 computed examples (gas phase, no zero-point energy; relative to separate molecules; machine-learned potential)

(barrier; kJ/mol)
C=CC(=C)OC.CN(C)c1ccco1 | C=C(OC)[C@@H]1C[C@@H]2C=C[C@@]1(N(C)C)O2 | 80 ± 4
C#CCC=O.C1=CCC=C1 | O=CCC1=C[C@@H]2C=C[C@H]1C2 | 89 ± 2
C=CC=C.Fc1ccco1 | C=C[C@@H]1C[C@@H]2C=C[C@@]1(F)O2 | 94 ± 3
C=CC(=C)OC.O=CCF | COC1=CCOC(CF)C1 | 96 ± 3
C#[N+][O-].Cc1ccco1 | C[C@@]12C=C[C@@H](C=[N+]1[O-])O2 | 109 ± 3
C=COC.CN(C)c1ccco1 | CO[C@@H]1C[C@]2(N(C)C)C=C[C@H]1O2 | 113 ± 4
C=CC=C.O=Cc1cccs1 | O=C[C@@]12CC=CC[C@@H]1C=CS2 | 123 ± 3
Cc1cnncn1.N#COC1CO1 | C[C@@]12C=NN(C=N1)C(O[C@H]1CO1)=N2 | 127 ± 4
Brc1ccco1.C#N | Br[C@@]12C=C[C@@H](N=C1)O2 | 132 ± 2
O=Cc1ccco1.c1ccncc1 | C1=C[C@@H]2N=C[C@H]1[C@H](c1ccco1)O2 | 149 ± 4
C=CC=C.O=Cc1ccccc1 | O=CC1=C[C@@H]2CC=CC[C@@H]2C=C1 | 151 ± 2
CP(C)C=O.c1ccncc1 | CP(C)[C@@H]1O[C@H]2C=C[C@@H]1N=C2 | 152 ± 3
O=CS.c1ccncc1 | S[C@@H]1O[C@@H]2C=C[C@H]1N=C2 | 185 ± 3
O=Cc1ccccc1.c1cc[nH]c1 | O=CC1=C[C@@H]2[C@H](C=C1)[C@@H]1C=C[C@H]2N1 | 186 ± 4
COCC=O.c1ccncc1 | COCC1OC2C=CN1C=C2 | 210 ± 3